[R]COC(=N)CC(C)C: computed barriers for 5 substituents R (gas phase, no zero-point energy; products apart; closed-shell steps only; lowest routes found; ±0.8 kcal/mol)

R = dimethylamino: CC(C)CC(=N)OCN(C)C → CC(C)CC#N.CN(C)CO

| R | barrier (kcal/mol) | reaction energy (kcal/mol) |
|---|---|---|
| trifluoromethoxy | 57.7 | 6.2 |
| H | 64.5 | 11.8 |
| dimethylamino | 62.7 | 8.3 |
| cyclopropyl | 66.4 | 10.8 |
| propargyl | 66.2 | 9.3 |